Calculated reactions (gas phase, no zero-point energy; relative to separate molecules)

CCC1=C(C)[CH:1](C)[O:2][CH2:3][O:4]1 → CCC(/C(C)=[CH:1]/C)=[O:4].[O:2]=[CH2:3] (retro-[4+2] cycloaddition): broken C1-O2, C3-O4; Ea = 36.5 ± 0.4 kcal/mol

CCC1=C(C)[CH:1](C)[O:2][CH2:3][O:4]1 → CCC(/C(C)=[CH:1]\C)=[O:4].[O:2]=[CH2:3] (retro-[4+2] cycloaddition): broken C1-O2, C3-O4; Ea = 40.0 ± 0.4 kcal/mol

CCC1=C(C)[CH:1]([CH3:2])[O:3]CO1 → CC/C(OC[OH:3])=C(\C)[CH:1]=[CH2:2] (rearrangement): broken C1-O3, C2-H4; formed O3-H4; Ea = 70.7 ± 0.4 kcal/mol

CC1OCOC([CH2:2][CH3:1])=C1[CH3:3] → CC1OCOC(=[CH2:2])C1=[CH2:3].[CH4:1] (loss of methane): broken C1-C2, C3-H4; formed C1-H4; Ea = 83.3 ± 2.0 kcal/mol

CCC1=C(C)[CH:1](C)O[CH2:2][O:3]1 → CCC(/C(C)=[C:1](/C)O[CH3:2])=[O:3] (rearrangement): broken C1-H4, C2-O3; formed C2-H4; Ea = 83.5 ± 2.0 kcal/mol

CC[C:1]1=C(C)C(C)O[CH2:2][O:3]1 → CC/[CH:1]=C(\C)C(C)O[CH:2]=[O:3] (rearrangement): broken C1-O3, C2-H4; formed C1-H4; Ea = 94.4 ± 0.4 kcal/mol

---

CN1O/C1=N\[NH2:3].Cc1cc(=[NH:1])[cH:2]ns1 → C[C-]1C=C([NH2:1])[CH:2]([NH:3]/N=C2\ON2C)N=[S+]1 (addition): broken N3-H4; formed N1-H4, C2-N3; Ea = 29.8 ± 1.0 kcal/mol